Isomers by computed energy, kcal/mol (gas phase, no zero-point energy; best shapes found)

| isomer | energy |
|---|---|
| NC1CC=CNC1 | 0.0 |
| C=C1CC(N)CN1 | 2.5 ± 0.5 |
| C#CCCC(N)N | 28.2 ± 0.5 |
| C#CCC(N)CN | 31.0 ± 0.5 |
| [CH-]=C1CC(N)C[NH2+]1 | 71.7 ± 0.5 |

---

| isomer | energy |
|---|---|
| CC1=C(OCO)C=CC1 | 0.0 |
| C=C1CC(OCO)=C1C | 24.1 ± 0.4 |
| C[C@@]12C[C@@H]1C=C2OCO | 42.4 ± 0.4 |

---

| isomer | energy |
|---|---|
| NCC1CC=[N+]([O-])O1 | 0.0 |
| NCC1C=[N+]([O-])OC1 | 2.0 ± 0.6 |
| NC[C@@H]1C[C@H]1[N+](=O)[O-] | 2.1 ± 0.6 |

---

| isomer | energy |
|---|---|
| C=NC(C)(/C=C/S)CC | 0.0 |
| C/C=C(/C)C(C=S)NC | 4.1 ± 0.6 |
| C=C(CC)C(C=S)NC | 4.7 ± 0.6 |
| CC[C@@]1(C)[C@H](C=S)N1C | 9.7 ± 0.6 |
| CCC1(C)C([C-]=S)[NH+]1C | 64.1 ± 0.7 |

---

| isomer | energy |
|---|---|
| C[Si@@H]1C(C=O)=N[C@@H]1O | 0.0 |
| C[Si@@H]1[C@@H](O)N1C=C=O | 14.2 ± 0.6 |
| C[SiH2]C(O)N=C=C=O | 30.2 ± 0.6 |

---

| isomer | energy |
|---|---|
| CC/C(C)=C(\O)C=S | 0.0 |
| C=C(CC)/C(O)=C/S | 5.4 ± 0.6 |
| CCC(=C=O)CCS | 7.2 ± 0.6 |
| CCC1=C(O)C(S)C1 | 14.7 ± 0.6 |

---

| isomer | energy |
|---|---|
| C#CCC(=C)c1ccc(Cl)cc1 | 0.0 |
| C#C[C@@H]1C[C@@H]1c1ccc(Cl)cc1 | 6.4 ± 0.8 |
| ClC1=C[C@@H]2C3=C[C@H]1C=C2[C@@H]1C[C@H]31 | 61.5 ± 0.9 |

---

| isomer | energy |
|---|---|
| C#C[C@@H]1CNN(C)C[C@H](C)C1 | 0.0 |
| C=C(C)CN(C)N1CCC1=C | 5.0 ± 0.8 |
| C#CCCNN(C)CC(=C)C | 16.0 ± 0.8 |

---

| isomer | energy |
|---|---|
| N=C1C=NCC1CO | 0.0 |
| NC1=C(CO)CN=C1 | 0.2 ± 0.6 |
| NC1=CN=CC1CO | 3.6 ± 0.6 |
| C=NCC(C#N)CO | 8.0 ± 0.6 |
| N=C1[C@@H]2CN[C@H]1OC2 | 10.4 ± 0.6 |
| C=NCC1COC1=N | 20.6 ± 0.6 |

---

| isomer | energy |
|---|---|
| C=C(CC[SiH2]O)SC | 0.0 |
| CC[SiH2]CC(=O)SC | 10.6 ± 0.6 |
| CSC1(O)CC[SiH2]C1 | 15.8 ± 0.6 |